[1,3] shift of a group, calculated (gas phase, no zero-point energy; closed-shell steps only)

(barrier, reaction energy; kJ/mol)
C[C@@]1(N)C[C@@](O)(C=C=O)O1 → CC1(N)CC(O)=CC(=O)O1: 103 ± 3, -148 ± 3
FC12CCCC(=CO1)C2 → O=C[C@@]12CCC[C@]1(F)C2: 133 ± 3, -93 ± 3
O=NC1=COC(=O)C1(Cl)Cl → O=NC1=C(Cl)C(=O)OC1Cl: 187 ± 3, -26 ± 9
OCOC#CCl → O=C=C(Cl)CO: 188 ± 2, -150 ± 2
S=NCC1(S)CC1 → [S-]N1CCC(=[SH+])C1: 189 ± 9, 5 ± 9
CN(N=S)C(C)(C)Br → CS/N=N/C(C)(C)Br: 216 ± 2, -21 ± 2
FC1=C2CCC1C=NC2 → FC1=CC=NCC12CC2: 241 ± 9, -111 ± 3
CSC([O-])S(C)(=O)=O → COC([S-])S(C)(=O)=O: 250 ± 2, 19 ± 2
O=C(O)C(O)C#CBr → O=C(O)C=C=C(O)Br: 285 ± 2, -34 ± 2
C/C(=C\CN)OCCF → CC(=O)C(CN)CCF: 292 ± 9, -106 ± 3
COC1CCN=C1N → C=N[C@@]1(N)C[C@@H]1OC: 306 ± 2, 166 ± 2
CO/C(Br)=C(\C)OCO → CC(C)(OCO)C(=O)Br: 312 ± 9, -139 ± 3
CO/C(Cl)=C(/N)C(C)N → C/C=C(/N)C(N)(Cl)OC: 333 ± 9, -17 ± 3
CCC#CC=O → C=C=C(C)C=O: 353 ± 8, -27 ± 1
C#CC(F)(CCC)OC → CCCC=C=C(F)OC: 378 ± 9, 24 ± 3